Computed reactant, transition state and product (gas phase, electronic energies; machine-learned potential, ±0.5 kcal/mol)

CC1(O)CCC(CON)=N1 → CC(=O)CCC(=N)CON

Start (Å)
C -2.16 -0.01 1.57
C -1.37 -0.94 0.67
O -1.69 -2.29 0.93
C -1.59 -0.68 -0.83
C -0.38 0.15 -1.24
C 0.57 -0.14 -0.10
C 2.03 0.20 -0.16
O 2.13 1.51 -0.69
N 3.52 1.80 -0.87
N 0.06 -0.72 0.91
H -1.95 1.04 1.33
H -3.22 -0.19 1.44
H -1.89 -0.18 2.61
H -1.37 -2.48 1.82
H -2.54 -0.18 -1.02
H -1.59 -1.64 -1.34
H -0.58 1.22 -1.27
H 0.05 -0.12 -2.20
H 2.47 0.13 0.83
H 2.54 -0.51 -0.83
H 3.58 2.15 -1.82
H 3.68 2.61 -0.27

Saddle point (Å), 50 kcal/mol above the start
C -2.55 0.08 1.55
C -1.60 -0.73 0.69
O -1.46 -2.04 1.04
C -1.69 -0.41 -0.82
C -0.43 0.44 -1.12
C 0.50 0.01 -0.02
C 1.98 -0.09 -0.16
O 2.43 1.14 -0.69
N 3.84 1.02 -0.93
N -0.15 -0.40 1.01
H -2.53 1.14 1.30
H -3.56 -0.30 1.40
H -2.29 -0.05 2.60
H -0.18 -1.44 1.51
H -2.61 0.11 -1.08
H -1.65 -1.35 -1.36
H -0.63 1.51 -1.05
H 0.01 0.26 -2.10
H 2.44 -0.30 0.81
H 2.22 -0.91 -0.85
H 3.94 1.34 -1.89
H 4.25 1.74 -0.35

Product (Å), 8 kcal/mol from the start
C -2.70 -0.38 1.19
C -1.74 -0.98 0.20
O -1.34 -2.12 0.30
C -1.21 -0.06 -0.89
C -0.48 1.15 -0.29
C 0.62 0.72 0.64
C 1.72 -0.14 0.08
O 2.21 0.48 -1.09
N 3.11 -0.44 -1.72
N 0.55 1.07 1.86
H -2.11 0.22 1.89
H -3.41 0.29 0.70
H -3.22 -1.16 1.73
H 1.36 0.72 2.38
H -2.05 0.28 -1.50
H -0.54 -0.65 -1.51
H -1.15 1.79 0.28
H -0.06 1.73 -1.11
H 2.50 -0.25 0.83
H 1.33 -1.14 -0.17
H 2.88 -0.36 -2.70
H 4.03 -0.01 -1.61

Changing bonds at start, saddle and product (Å; atoms numbered as listed): C2-N10 1.47, 1.52, 3.49; O3-H14 0.96, 1.49, 4.43; N10-H14 2.45, 1.16, 1.02


C/C=C(\CO)C(C)(C)C → C=CC(=C)C(C)(C)C.O (loss of water)

Start (Å)
C -0.38 -2.64 -1.34
C -0.65 -1.19 -1.00
C 0.03 -0.50 -0.07
C 1.16 -1.18 0.66
O 2.34 -1.33 -0.13
C -0.24 0.96 0.27
C -1.29 1.58 -0.66
C 1.05 1.76 0.14
C -0.76 1.06 1.71
H 0.66 -2.78 -1.63
H -1.02 -2.97 -2.15
H -0.57 -3.29 -0.48
H -1.44 -0.70 -1.55
H 0.88 -2.19 0.94
H 1.40 -0.65 1.58
H 2.54 -0.47 -0.51
H -0.97 1.55 -1.70
H -1.44 2.62 -0.38
H -2.25 1.07 -0.57
H 0.87 2.80 0.41
H 1.84 1.38 0.79
H 1.42 1.75 -0.89
H -0.03 0.69 2.43
H -1.68 0.49 1.83
H -0.97 2.10 1.96

Saddle point (Å), 65 kcal/mol above the start
C -0.13 -2.47 -1.45
C -0.61 -1.21 -1.06
C -0.18 -0.55 0.09
C 0.81 -1.27 0.80
O 2.11 -1.70 -0.38
C -0.36 0.95 0.34
C -1.46 1.53 -0.54
C 0.95 1.69 0.04
C -0.74 1.19 1.80
H 1.28 -2.07 -1.12
H -0.48 -2.86 -2.40
H 0.02 -3.23 -0.69
H -1.18 -0.64 -1.79
H 0.64 -2.31 1.03
H 1.40 -0.76 1.55
H 2.36 -0.83 -0.71
H -1.20 1.50 -1.60
H -1.63 2.57 -0.27
H -2.40 0.99 -0.40
H 0.84 2.76 0.24
H 1.77 1.33 0.66
H 1.22 1.57 -1.01
H 0.02 0.80 2.48
H -1.68 0.69 2.04
H -0.85 2.25 2.00

Product (Å), 6 kcal/mol from the start
C 0.27 -2.43 -1.28
C -0.35 -1.28 -0.98
C -0.48 -0.71 0.37
C -0.64 -1.51 1.43
O 3.04 -0.79 -2.14
C -0.45 0.81 0.47
C -1.67 1.40 -0.26
C 0.83 1.34 -0.19
C -0.49 1.30 1.92
H 2.18 -1.08 -1.83
H 0.29 -2.80 -2.29
H 0.77 -3.01 -0.52
H -0.80 -0.72 -1.80
H -0.71 -2.58 1.29
H -0.71 -1.13 2.43
H 3.38 -0.26 -1.42
H -1.67 1.15 -1.32
H -1.67 2.48 -0.17
H -2.60 1.02 0.18
H 0.84 2.43 -0.16
H 1.71 0.98 0.34
H 0.90 1.03 -1.23
H 0.36 0.91 2.48
H -1.41 0.99 2.42
H -0.45 2.38 1.94

Bond lengths, start to saddle to product (Å; atoms in order): C1-H10 1.09, 1.51, 2.40; C4-O5 1.43, 1.81, 5.17; O5-H10 2.68, 1.17, 0.96